Calculated relative energies of isomers, kcal/mol (gas phase, electronic energies; best shapes found; from a machine-learned potential, ±0.6 kcal/mol)

| isomer | energy |
|---|---|
| CO[C@H]1C(=O)CS[C@@H]1C | 0.0 |
| COC1CCSCC1=O | 0.1 |
| CO[C@H]1C(O)=CS[C@@H]1C | 9.3 |
| C=CC(OC)C(=O)CS | 21.2 |
| C=CSC/C(O)=C\OC | 30.9 |
| COC1=C([O-])C[SH+]C1C | 60.6 |